Easiest computed reactions found for [SiH3]C1C=CCC1, by partner (electronic energies, gas phase; reactants and products apart; closed-shell steps only; ±0.03 eV)

barrier and reaction energy in eV
hydrogen sulfide → [SiH3][C@H]1CCC[C@H]1S   1.87   -0.80
furan → C1=C[C@H]([SiH2][C@@H]2C=CCO2)CC1   1.66   -0.28
hydroxylamine → NO[SiH2]C1C=CCC1.[H][H]   1.65   -0.74
hydrazoic acid → [SiH3][C@H]1CC[C@H]2NN=N[C@@H]12   0.87   -1.18
ammonia → N[SiH2]C1C=CCC1.[H][H]   1.80   -0.34
trimethylamine → CN(C)C[C@H]1CCC[C@H]1[SiH3]   2.56   -1.04
pyridine → [SiH3][C@H]1CC[C@@H]2[C@H]1[C@@H]1C=C[C@H]2N=C1   1.33   -0.18
vinyl alcohol → O=CC[C@H]1CC[C@@H]([SiH3])C1   1.24   -1.31
methylenetrimethylphosphorane → CP(C)(C)(C[SiH3])C1C=CCC1   1.09   0.02